Easiest computed reactions found for COOC, by partner (gas phase, no zero-point energy; relative to the pair in contact; products in contact; closed-shell steps only; ±0.5 kcal/mol)

barrier and reaction energy in kcal/mol
acetylium → C=C(O)[O+](C)OC   88   22
methanethiolate → COSC.C[O-]   12   -21
methoxide → CO.COC[O-]   4   -86
nitrite → CON=O.CO[O-]   38   30
cyanomethanide → COCC#N.C[O-]   11   -44
amide ion → COC[O-].N   12   -88
bromide → CBr.CO[O-]   42   42
azide ion → CON=[N+]=[N-].C[O-]   35   25
borohydride → CO.[BH3-]OC   23   -93
hydroperoxide ion → COC[O-].OO   10   -82
nitronium → COO[N+](=O)OC   49   5
acetaldehyde enolate → C=COC.CO[O-]   29   12
hydroxide → COC[O-].O   3   -90